Lowest calculated barriers found (gas phase, electronic energies; products apart; closed-shell steps only)

product, barrier, reaction energy (kJ/mol)

Reactions of COC1(O)CN=C(N)C1
CO.NC1=NCC(=O)C1	183 ± 3	46 ± 3
COC1(O)CNC(=N)C1	221 ± 3	11 ± 3
COC1([O-])CNC(=[NH2+])C1	226 ± 3	137 ± 3
CO.NC1=NCC(O)=C1	269 ± 3	76 ± 3
COC1=CC(N)=NC1.O	290 ± 3	52 ± 3
C/N=C(/N)CC(=O)OC	316 ± 3	-17 ± 3
COC1(O)C=C(N)NC1	367 ± 3	49 ± 3
COC(C)(O)CN=C=N	418 ± 3	65 ± 3

Reactions of C[C@@]12O[C@@H](ON=C1F)[C@H](F)O2
C/C(OC(F)C=O)=C(\F)N=O	203 ± 3	157 ± 3
C=C1O[C@H]([C@@H](O)F)ON=C1F	282 ± 3	34 ± 3
CC1=C(F)NOC(C(=O)F)O1	304 ± 9	29 ± 3
C=C1O[C@@H](F)[C@@H](O)ON=C1F	309 ± 3	71 ± 3
CC12OC=C(ON=C1F)O2.F	334 ± 3	267 ± 3

Reactions of N[C@@H]1C[SiH2]C[C@@]1(O)C=O
N=CC[SiH2]C/C(O)=C/O	140 ± 3	77 ± 3
N[C@@H]1C[SiH2]CC(=O)[C@@H]1O	144 ± 3	-37 ± 3
N/C=C\[SiH2]C/C(O)=C\O	239 ± 3	93 ± 3
N[C@@H]1C[SiH2]C[C@]12O[C@@H]2O	247 ± 3	87 ± 3
N[C@@H]1C[Si@@H]2C[C@@]1(O)CO2	278 ± 3	-107 ± 3
NC1C[SiH2]C=C1C=O.O	300 ± 3	62 ± 3